Computed reactions and their energies (electronic energies, gas phase; reactants and products apart; closed-shell steps only; from a machine-learned potential)

**C/C(=[O+]\Cl)C1=C(Cl)O[BH2-]C1**

| product | reaction energy (kcal/mol) |
|---|---|
| CC(OCl)C1=C(Cl)OBC1 | -34.1 ± 0.7 |

**CC[C@@H](C)/C(O)=C/[C@@H](N)O**

| product | reaction energy (kcal/mol) |
|---|---|
| CCC(C)C(=O)/C=C\N.O | -4.7 ± 0.7 |
| CCC(C)/C(O)=C/C=O.N | -1.4 ± 0.7 |
| CCC(C)/C(O)=C/C=N.O | 2.0 ± 0.7 |
| C=C(O)C(C)CC.NC=O | 2.7 ± 0.7 |
| CC[C@@H](C)[C@@H](O)[C@H]1N[C@H]1O | 20.1 ± 0.7 |

**CC(C)(Cl)CF**

| product | reaction energy (kcal/mol) |
|---|---|
| C=C(C)CF.Cl | 22.0 ± 0.4 |
| CC(C)(F)CCl | -2.2 ± 0.4 |
| CC(C)=CF.Cl | 19.6 ± 0.4 |
| CC(CF)CCl | 3.6 ± 0.4 |
| CC1(Cl)CC1.F | 22.6 ± 0.4 |
| CCC(C)(F)Cl | -2.8 ± 0.4 |

**CN(CC(F)=S)NPC(O)S**

| product | reaction energy (kcal/mol) |
|---|---|
| C/N=N/PC(O)S.C=C(F)S | 24.6 ± 0.8 |
| CN(CC(F)=S)NPC=S.O | 10.2 ± 0.8 |
| CNCC(F)=S.N=PC(O)S | -7.5 ± 0.8 |
| C=C(F)S.C=NNPC(O)S | 17.6 ± 0.8 |
| CN(CC(F)=S)NPC=O.S | 15.1 ± 0.8 |
| CN(CC(F)=S)N/P=C/O.S | 21.7 ± 0.8 |

**CS(=O)(=O)CC(=[NH2+])O[B-](F)(F)F**

| product | reaction energy (kcal/mol) |
|---|---|
| CS(=O)(=O)CC(=N)O.FB(F)F | 29.4 ± 0.8 |
| CS(=O)(O)=CC(=[NH2+])O[B-](F)(F)F | 23.6 ± 0.8 |
| C=S(C)(=O)O.FB(F)F.N=C=O | 78.2 ± 0.8 |
| CS(=O)(=O)/C=C(/N)O.FB(F)F | 28.5 ± 0.8 |

**C=CPC(C)C#CO**

| product | reaction energy (kcal/mol) |
|---|---|
| CC=C=C(O)CC=P | -9.8 ± 0.6 |
| C=C[PH2+]C(C)C#C[O-] | 17.5 ± 0.6 |
| C=CPC(C)C=C=O | -29.3 ± 0.6 |

**CC[C@@H]1CC[Si@@]1(C)CC**

| product | reaction energy (kcal/mol) |
|---|---|
| C.C/C=[Si]1/CCC1CC | 51.2 ± 0.6 |
| CC[Si]1(C)CCCCC1 | -20.0 ± 0.6 |
| CCC(CC)=[Si](C)CC | 26.8 ± 0.6 |

**C=C1PC=C1Br.CNOC(O)=S**

| product | reaction energy (kcal/mol) |
|---|---|
| C=C1PCC1(Br)SC(=O)ONC | -26.5 ± 0.8 |
| CNOC(=O)SCC1=C(Br)CP1 | -31.4 ± 0.8 |
| CNO[C@@]1(O)SCC2=C(Br)[C@H]1P2 | 17.4 ± 0.8 |
| CNO[C@@]1(O)CC2=C(Br)[C@H](P2)S1 | 21.1 ± 0.8 |
| C=C1PC=C1Br.CNOC(=O)S | -5.5 ± 0.8 |